Loss of hydrogen cyanide, calculated (gas phase, electronic energies; products apart; closed-shell steps only)

(barrier, reaction energy; kJ/mol)
CNSC#N | C#N.C=[NH+][S-] | 217 ± 2 | +116 ± 1
CCC#CC/N=C\Cl | C#N.C=C=C(Cl)CC | 215 ± 2 | +27 ± 2
C=NC(C)C(=C)S | C#N.C/C=C(/C)S | 185 ± 2 | +2 ± 2
N#CC(BO)C=N | C#N.N=C=CBO | 196 ± 2 | +113 ± 2
C=NC(C)C1=C(O)CC=N1 | C#N.C/C=C1\N=CCC1O | 219 ± 3 | +38 ± 3
CC(=O)OC(C=N)[SiH2]F | C#N.CC(=O)OC[SiH2]F | 419 ± 3 | +30 ± 3
CC=C=C(C)C#N | C#N.C=CC#CC | 300 ± 2 | +119 ± 2